[R]C=O with 1,3-butadiene (addition): calculated barriers for 8 substituents R (electronic energies, gas phase; relative to separate molecules; lowest routes found; ±0.5 kcal/mol)

R = methoxymethyl: C=CC=C.COCC=O → C=C=CCC(O)COC

barrier, kcal/mol
C=CC=C.O=CC(F)(F)F → C=C=CCC(O)C(F)(F)F: 33
C=CC=C.C=O → C=C=CCCO: 39
C=CC=C.COCC=O → C=C=CCC(O)COC: 41
C#CCC=O.C=CC=C → C#CCC(O)CC=C=C: 42
C=CC=C.CC=O → C=C=CCC(C)O: 43
C=CC=C.O=Cc1cccs1 → C=C=CCC(O)c1cccs1: 44
C=CC=C.O=CF → C=C=CCC(O)F: 45
C=CC=C.CSC=O → C=C=CCC(O)SC: 50